Easiest reactions found, calculated (electronic energies, gas phase; products apart; closed-shell steps only)

From NCC1OC=C1N

| product | barrier (kJ/mol) | reaction energy (kJ/mol) | kind |
|---|---|---|---|
| NC/C=C(\N)C=O | 109 ± 2 | -141 ± 2 | ring opening |
| NC/C=C(/N)C=O | 125 ± 2 | -115 ± 2 | ring opening |
| C#CN.NCC=O | 325 ± 2 | 72 ± 2 | retro-[2+2] cycloaddition |
| NCC1[NH2+][C-]=CO1 | 392 ± 2 | 123 ± 2 | [1,2] shift of a group |
| N=C=COCCN | 408 ± 2 | 24 ± 2 |  |

From CCS[C@H](CBr)[C@H](C)OC

| product | barrier (kJ/mol) | reaction energy (kJ/mol) | kind |
|---|---|---|---|
| C=CC(CBr)SCC.CO | 307 ± 3 | 77 ± 3 | loss of methanol |
| C=C.CO[C@@H](C)[C@H](S)CBr | 309 ± 3 | 109 ± 3 | loss of ethylene |
| CCS.COC(C)/C=C/Br | 318 ± 3 | 97 ± 3 |  |

From OC1CNC=CN1

| product | barrier (kJ/mol) | reaction energy (kJ/mol) | kind |
|---|---|---|---|
| N=CCNCC=O | 203 ± 2 | 65 ± 2 |  |
| N/C=C\NCC=O | 232 ± 2 | 54 ± 2 |  |
| C1=CNCC=N1.O | 239 ± 2 | 60 ± 2 | loss of water |
| CN/C=C\NC=O | 338 ± 2 | 0 ± 2 |  |

From C=C1C=C(O)CC1=N

| product | barrier (kJ/mol) | reaction energy (kJ/mol) | kind |
|---|---|---|---|
| C=C(O)/C=C(/C)C#N | 281 ± 9 | 7 ± 2 |  |
| CC1=CC(O)=CC1=N | 340 ± 2 | -2 ± 2 | [1,5] hydrogen shift |
| C=C(C=C=O)C(C)=N | 362 ± 2 | 61 ± 2 |  |
| C=C(C#N)/C=C(\C)O | 393 ± 3 | 12 ± 2 |  |

From O=C1NC12CCNO2

| product | barrier (kJ/mol) | reaction energy (kJ/mol) | kind |
|---|---|---|---|
| N=C1CCNO1.[C-]#[O+] | 112 ± 2 | -110 ± 2 | retro-[2+1] cycloaddition |
| O=C1N=C1CCNO | 196 ± 2 | 34 ± 2 |  |

From CC(CON)OCO

| product | barrier (kJ/mol) | reaction energy (kJ/mol) | kind |
|---|---|---|---|
| C=O.CC(O)CON | 202 ± 2 | 79 ± 2 | loss of formaldehyde |
| C/C=C\ON.OCO | 310 ± 2 | 65 ± 2 |  |

From [BH3-][O+]1CC1c1ccc(N)cc1

| product | barrier (kJ/mol) | reaction energy (kJ/mol) | kind |
|---|---|---|---|
| BOCCc1ccc(N)cc1 | 104 ± 3 | -246 ± 3 |  |
| BOC(C)c1ccc(N)cc1 | 174 ± 3 | -252 ± 3 |  |

From C=C1OC(CN)OP(CN)O1

| product | barrier (kJ/mol) | reaction energy (kJ/mol) | kind |
|---|---|---|---|
| C=C1NCC(O)OP(CN)O1 | 196 ± 3 | -43 ± 3 |  |
| CC(=O)OC(CN)O/P=C\N | 220 ± 3 | -27 ± 3 |  |
| C[C@]12NCP(O[C@@H](CN)O1)O2 | 221 ± 3 | -120 ± 3 |  |
| C[C@]12NC[C@H](OP(CN)O1)O2 | 229 ± 3 | -90 ± 3 |  |
| C=C(O/P=C/N)OC(O)CN | 283 ± 3 | 109 ± 3 |  |